Calculated reactions, lowest barriers found (gas phase, electronic energies; products apart; closed-shell steps only; from a machine-learned potential, ±0.8 kcal/mol)

Reactant: N=C1SCC(SS)C(=O)C1=O
Product: N=C1SC[C@@H]2SS[C@@]1(O)C2=O
Barrier: 46.7 kcal/mol
Reaction energy: -10.9 kcal/mol

Reactant: N=C1SCC(SS)C(=O)C1=O
Product: N=C1SCC(SS)=C(O)C1=O
Barrier: 48.4 kcal/mol
Reaction energy: -5.0 kcal/mol

Reactant: N=C1SCC(SS)C(=O)C1=O
Product: C=C(SS)C(=O)C(=O)C(N)=S
Barrier: 61.3 kcal/mol
Reaction energy: -1.5 kcal/mol

Reactant: N=C1SCC(SS)C(=O)C1=O
Product: N#CC(=O)C(=O)C(CS)SS
Barrier: 63.1 kcal/mol
Reaction energy: 4.1 kcal/mol

Reactant: C#CC1=C=C(C=O)C(P)ON1
Product: C#CC(=N)C#CC=O.O=CP
Barrier: 19.5 kcal/mol
Reaction energy: -21.6 kcal/mol

Reactant: CON(C)[C@@H]1C(=S)[C@@H]1Br
Product: C/N=C\C(Br)C(=S)OC
Barrier: 40.6 kcal/mol
Reaction energy: -64.9 kcal/mol

Reactant: CON(C)[C@@H]1C(=S)[C@@H]1Br
Product: CON(C)/C(C=S)=C\Br
Barrier: 45.4 kcal/mol
Reaction energy: -19.0 kcal/mol

Reactant: CON(C)[C@@H]1C(=S)[C@@H]1Br
Product: C/N=C1\C(=S)C1Br.CO
Barrier: 54.4 kcal/mol
Reaction energy: -8.2 kcal/mol

Reactant: CON(C)[C@@H]1C(=S)[C@@H]1Br
Product: C/N=C1/C(=S)C1Br.CO
Barrier: 56.3 kcal/mol
Reaction energy: -8.1 kcal/mol